Computed reactions, easiest found (gas phase, no zero-point energy; reactants and products apart; closed-shell steps only; ±0.5 kcal/mol)

**CO[C@@]1(Cl)C[C@@H](O)O1**
→ COC(=O)CC(O)Cl: energy change -29.9 kcal/mol; barrier 27.5 kcal/mol
→ COC(C)(Cl)OC=O: energy change -16.3 kcal/mol; barrier 81.2 kcal/mol


**CCC(C)SP.O=C(O)B1CC1**
→ CCB(CCC(C)SP)C(=O)O: energy change -42.9 kcal/mol; barrier 7.6 kcal/mol


**C1SNN1N1OO1.ONC1CCO1**
→ O=NN1CSN1.[O-][NH+](O)C1CCO1: energy change -60.3 kcal/mol; barrier 5.9 kcal/mol


**CC(=O)NC(N)(C#N)C[Si](C)(C)C**
→ CC(=N)O.C[Si](C)(C)CC(=N)C#N: energy change 23.2 kcal/mol; barrier 37.0 kcal/mol
→ CC(=N)O.C[Si](C)(C)/C=C(/N)C#N: energy change 23.8 kcal/mol; barrier 51.4 kcal/mol


**C/N=N/CCCO**
→ CNN1CCCO1: energy change 24.7 kcal/mol; barrier 55.2 kcal/mol
→ CN/N=C/CCO: energy change 0.0 kcal/mol; barrier 65.7 kcal/mol  ([1,3] hydrogen shift)
→ C=NNCCCO: energy change 1.3 kcal/mol; barrier 66.0 kcal/mol  ([1,3] hydrogen shift)
→ C=[NH+][N-]CCCO: energy change 20.4 kcal/mol; barrier 68.2 kcal/mol  ([1,2] hydrogen shift)
→ C=CC/N=N/C.O: energy change 12.6 kcal/mol; barrier 70.5 kcal/mol  (loss of water)
→ C=N/N=C/CCO.[H][H]: energy change 25.3 kcal/mol; barrier 86.0 kcal/mol  (loss of hydrogen)
→ C=O.CC/N=N/C: energy change 17.9 kcal/mol; barrier 93.8 kcal/mol  (loss of formaldehyde)


**CC(C)(C)[N+]#C/C=C/C=O**
→ CC1(C)C[N+]1=C=CCC=O: energy change 23.8 kcal/mol; barrier 75.8 kcal/mol